Calculated relative energies of isomers, kcal/mol (gas phase, electronic energies; best shapes found)

isomer,energy
CCC/C(C#N)=C(\C)O,0.0
CCCC(=C=N)C(C)=O,15.4 ± 0.6
C=C(O)C(=C=N)CCC,30.6 ± 0.6
CCCC1(C(C)=O)C=N1,35.6 ± 0.6

isomer,energy
O=C1C[C@@H](Cl)OC[C@H]1F,0.0
C=CC(F)COC(=O)Cl,2.4 ± 0.6
FCC1=CCOC(Cl)O1,12.1 ± 0.6
C=C1O[C@@H](Cl)OC[C@H]1F,13.9 ± 0.6
C=C(F)C(=C)OC(O)Cl,20.7 ± 0.6
C=C=C(F)COC(O)Cl,40.5 ± 0.6
C#C[C@H](F)CO[C@@H](O)Cl,41.0 ± 0.6

isomer,energy
CC1=NCC=NC1,0.0
C=C1CN=CCN1,9.0 ± 0.5
CC12CN1CC=N2,16.2 ± 0.5
CC1=[NH+][CH-]C=NC1,20.8 ± 0.5
C=NCC(=C)N=C,29.6 ± 0.5
CC1=NC[C]NC1,35.3 ± 0.5

isomer,energy
CC(=N)C(=O)N(O)CCl,0.0
C=C(N)C(=O)N(O)CCl,2.2 ± 0.6
C/C(N)=C(/[O-])[N+](=O)CCl,18.9 ± 2.1
C=C(N)C(=O)[NH+]([O-])CCl,35.2 ± 0.6
NC1=C(N(O)CCl)OC1,45.1 ± 0.6

isomer,energy
O=C1CCC(Cl)=N1,0.0
OC1=NC(Cl)C=C1,9.4 ± 0.5
OC1=NC(Cl)=CC1,9.5 ± 0.5
OC1=CCC(Cl)=N1,13.2 ± 0.5
N=C(Cl)CC=C=O,23.2 ± 0.5

isomer,energy
O=NC1(Br)CCCN1,0.0
C=CCO/N=C(\N)Br,4.3 ± 0.6
C=CCC(N)(Br)N=O,9.9 ± 0.6
N[C@@]1(N=O)C[C@H]1CBr,13.2 ± 0.6

isomer,energy
C#CC(=C)/C=C(/C)C=N,0.0
C#C/C(C)=C/C(C)=C=N,6.2 ± 0.6
C#C/C(C)=C/C1(C)C=N1,25.4 ± 0.6

isomer,energy
CO[C@H]1CCS[C@H](Br)C1,0.0
CO[C@@H]1C[C@@H](Br)S[C@H]1C,0.9 ± 0.6
CO[C@@H]1C[C@](S)(Br)[C@H]1C,20.7 ± 0.6
C=C[C@@H](C[C@H](S)Br)OC,21.1 ± 0.6

isomer,energy
CC(N)C(=O)/C=[NH+]/[BH2-]C(=O)OCS,0.0
CC(N)C1=C[NH+]([BH2-]C(=O)OCS)O1,61.6 ± 0.9
C[C@@H](N)[C@]12CN([BH2-]/C(=[O+]/CS)O1)O2,68.3 ± 0.9

isomer,energy
O=CC1=CC=CC1,0.0
O=C=C1CC=CC1,11.1 ± 0.3
OC1=C2CC=CC12,62.5 ± 0.3